Computed reactions, easiest found (gas phase, no zero-point energy; ±0.6 kcal/mol)

# CC1(C)CN[C@H](F)[C@H]1Cl

| product | reaction energy (kcal/mol) | barrier (kcal/mol) | kind |
|---|---|---|---|
| CC1(C)CN[C@@H](Cl)[C@@H]1F | 1.7 | 45.7 |  |